Calculated relative energies of isomers, kcal/mol (gas phase, no zero-point energy; best shapes found)

isomer,energy
CCCSO/N=C/CNN=O,0.0
CCCSON(CC=N)N=O,10.0 ± 0.8
CCCSON(N=O)C1CN1,25.7 ± 0.8

isomer,energy
C/C=C/C(OC)C(C)C,0.0
C=CCC(OC)C(C)C,3.4 ± 0.4
CO[C@]1(C(C)C)C[C@H]1C,9.4 ± 0.4

isomer,energy
CCCOB1CCN1,0.0
NCCB1CCCO1,3.5 ± 0.6
C=CCB(O)CCN,7.3 ± 0.6
[NH3+]C/C=[B-]1/CCCO1,44.3 ± 0.6
NCC[BH-]1CCC=[O+]1,45.1 ± 0.6

isomer,energy
C=N[SiH](CC)CCC,0.0
C=NC(CC)[SiH2]CC,22.3 ± 0.6
CC[C@H]1N(C)[Si@H]1CC,25.1 ± 0.6

isomer,energy
CC#C[C@]1([SiH2]Br)C[C@@H]1N,0.0
C=C=C=C([SiH2]Br)C(C)N,1.7 ± 0.6
CC#C/C(=[SiH]/Br)C(C)N,12.6 ± 0.6

isomer,energy
CC1=[B-](C#[O+])CC1,0.0
C=C1CCB1C=O,10.4 ± 0.5
CC1=BC(=O)CC1,17.5 ± 0.5